[1,3] hydrogen shift, calculated (electronic energies, gas phase; closed-shell steps only; from a machine-learned potential)

(barrier, reaction energy; kcal/mol)
[O-]/C=C/[SiH3]>>O/C=[C-]/[SiH3]  57.6 ± 0.3  34.6 ± 0.3
CC1NC(=N)C1=O>>CC1N=C(N)C1=O  60.7 ± 0.5  -2.4 ± 0.5
CN/C(N)=C(\N)C(C)(S)Cl>>CNC(=[NH2+])[C@H](N)[C@@](C)([S-])Cl  35.6 ± 0.7  -5.2 ± 0.7
C[BH2-]/[NH+]=C/C(=O)O>>CBNCC(=O)O  27.1 ± 0.5  -38.4 ± 0.5
C=CC(=O)C(S)OC>>C=C=C(O)C(S)OC  75.0 ± 0.6  26.0 ± 0.6
CC(=S)C(=S)C(N)CCCl>>C=C(S)C(=S)C(N)CCCl  59.1 ± 0.7  0.9 ± 0.7